Computed reactions and their energies (gas phase, electronic energies; products apart; ±0.7 kcal/mol)

{
  "reactant": "COOSC(C)(Cl)ONO",
  "reactions_kcal_mol": [
    {
      "product": "COOSC(C)=O.Cl.N=O",
      "reaction_energy": -1
    },
    {
      "product": "COOSC(C)(O)Cl.N=O",
      "reaction_energy": -4
    }
  ]
}